Calculated reactions, lowest barriers found (electronic energies, gas phase; relative to separate molecules; products apart, ions in contact; closed-shell steps only; machine-learned potential)

{"reactant": "CN1[C@H]2NCC[C@]21O", "reactions_kj_mol": [{"product": "C[N+]1=C(O)CCN[CH-]1", "barrier": 213, "reaction_energy": 72, "error": 9, "type": "ring opening"}, {"product": "CNC1NCCC1=O", "barrier": 218, "reaction_energy": -101, "error": 9}, {"product": "CNC1(O)C=NCC1", "barrier": 233, "reaction_energy": -85, "error": 2}, {"product": "CN1CNCCC1=O", "barrier": 281, "reaction_energy": -169, "error": 2}, {"product": "CCNC1C(=O)N1C", "barrier": 355, "reaction_energy": 19, "error": 3}, {"product": "CN1C=NCCC1O", "barrier": 371, "reaction_energy": -118, "error": 3}]}


{"reactant": "ClC1OCOO1.N/C(=C\\O)CBr", "reactions_kj_mol": [{"product": "Cl.O=COC[O-].[NH2+]=C(C=O)CBr", "barrier": 94, "reaction_energy": -102, "error": 9, "type": "loss of hydrogen chloride"}]}


{"reactant": "NC1CN=N1.O=C1ON2CC12", "reactions_kj_mol": [{"product": "O[C@]1(N[C@@H]2CN=N2)ON2C[C@H]21", "barrier": 172, "reaction_energy": 7, "error": 3, "type": "addition"}, {"product": "N[C@H]1C=NN1[C@]1(O)ON2C[C@@H]21", "barrier": 186, "reaction_energy": -9, "error": 3, "type": "addition"}]}


{"reactant": "CC[C@](C)(O)[C@](C)(N)OC", "reactions_kj_mol": [{"product": "CCC(C)(O)C(C)=N.CO", "barrier": 207, "reaction_energy": 57, "error": 3, "type": "loss of methanol"}, {"product": "C.CCC(=O)C(C)(N)OC", "barrier": 368, "reaction_energy": 36, "error": 3, "type": "loss of methane"}]}


{"reactant": "CC(N)C(=C=CS)CCl", "reactions_kj_mol": [{"product": "CC([NH3+])C(=C=[C-]S)CCl", "barrier": 193, "reaction_energy": 182, "error": 3, "type": "[1,5] hydrogen shift"}, {"product": "C=C(C#CS)C(C)N.Cl", "barrier": 211, "reaction_energy": 71, "error": 3, "type": "loss of hydrogen chloride"}, {"product": "C=CN.SCC#CCCl", "barrier": 248, "reaction_energy": 114, "error": 3}, {"product": "C#C/C(=C/Cl)C(C)N.S", "barrier": 277, "reaction_energy": 92, "error": 3, "type": "loss of hydrogen sulfide"}, {"product": "C#C/C(=C\\Cl)C(C)N.S", "barrier": 284, "reaction_energy": 85, "error": 3, "type": "loss of hydrogen sulfide"}, {"product": "C=CC(=C=CS)CCl.N", "barrier": 296, "reaction_energy": 65, "error": 3, "type": "loss of ammonia"}, {"product": "CC(N)C#CC=S.CCl", "barrier": 340, "reaction_energy": 100, "error": 3, "type": "loss of chloromethane"}, {"product": "CC=N.SC=C=CCCl", "barrier": 418, "reaction_energy": 90, "error": 3}]}


{"reactant": "N=C1C=NC1(O)N=O", "reactions_kj_mol": [{"product": "N=C1C=NC(O)=[N+]1[O-]", "barrier": 66, "reaction_energy": -140, "error": 3, "type": "[1,2] shift of a group"}, {"product": "N=C=C/N=C(/O)N=O", "barrier": 100, "reaction_energy": -4, "error": 9, "type": "ring opening"}, {"product": "C=NC(O)(C#N)N=O", "barrier": 349, "reaction_energy": -55, "error": 3}]}


{"reactant": "CC1(C)NCC1CCl", "reactions_kj_mol": [{"product": "C=CC[NH+]=C(C)C.[Cl-]", "barrier": 230, "reaction_energy": -6, "error": 3, "type": "loss of chloride"}, {"product": "C=CCNC(C)(C)Cl", "barrier": 237, "reaction_energy": -27, "error": 9}, {"product": "C=CC(C)(C)NCCl", "barrier": 251, "reaction_energy": -12, "error": 2}, {"product": "C=C(C)C(CN)CCl", "barrier": 288, "reaction_energy": -16, "error": 2}, {"product": "C.CC1=NCC1CCl", "barrier": 361, "reaction_energy": 59, "error": 9, "type": "loss of methane"}]}


{"reactant": "CC(N=O)C(=O)C#CO", "reactions_kj_mol": [{"product": "C/C=N/O.O=C=C=C=O", "barrier": 105, "reaction_energy": -159, "error": 3}, {"product": "CC(N=O)C(O)=C=C=O", "barrier": 148, "reaction_energy": -66, "error": 3, "type": "[1,5] hydrogen shift"}, {"product": "C=CC(=O)C#CO.N=O", "barrier": 188, "reaction_energy": 107, "error": 9}, {"product": "C/C(N=O)=C(/O)C#CO", "barrier": 229, "reaction_energy": -18, "error": 3, "type": "[1,3] hydrogen shift"}, {"product": "C/C(=N/O)C(=O)C#CO", "barrier": 230, "reaction_energy": -62, "error": 3, "type": "[1,3] hydrogen shift"}, {"product": "CC(N=O)C(=O)C=C=O", "barrier": 258, "reaction_energy": -155, "error": 3}]}


{"reactant": "O=C1CCCC12CC2", "reactions_kj_mol": [{"product": "C=C1CCCC(=O)C1", "barrier": 288, "reaction_energy": -30, "error": 8}, {"product": "OC1=CCCC12CC2", "barrier": 320, "reaction_energy": 59, "error": 2, "type": "[1,3] hydrogen shift"}, {"product": "O=C=CCCC1CC1", "barrier": 368, "reaction_energy": 111, "error": 1}]}


{"reactant": "COP/N=C/S", "reactions_kj_mol": [{"product": "COPNC=S", "barrier": 130, "reaction_energy": -42, "error": 2, "type": "[1,3] hydrogen shift"}, {"product": "C=O.P=NCS", "barrier": 226, "reaction_energy": 180, "error": 2, "type": "loss of formaldehyde"}]}


{"reactant": "C[C@H]1[C@@H]2OC[C@]12C#N", "reactions_kj_mol": [{"product": "C=C(C#N)C(C)C=O", "barrier": 114, "reaction_energy": -129, "error": 9}, {"product": "C=CC1OCC1=C=N", "barrier": 232, "reaction_energy": 83, "error": 2}, {"product": "C=O.CC1C=C1C#N", "barrier": 277, "reaction_energy": 130, "error": 9, "type": "retro-[2+2] cycloaddition"}]}


{"reactant": "O[C@H]1N=C(F)[C@@H]1Br", "reactions_kj_mol": [{"product": "O/C=N/C(F)=C/Br", "barrier": 94, "reaction_energy": -45, "error": 2, "type": "ring opening"}, {"product": "O/C=N\\C(F)=C/Br", "barrier": 188, "reaction_energy": -31, "error": 2, "type": "ring opening"}, {"product": "O[C@H](Br)[C@@H]1N=C1F", "barrier": 210, "reaction_energy": 94, "error": 2}, {"product": "N=C(F)C(Br)C=O", "barrier": 260, "reaction_energy": -65, "error": 2}]}